Computed reactions, easiest found (electronic energies, gas phase; reactants and products apart; closed-shell steps only; machine-learned potential)

product, barrier, reaction energy (kcal/mol)

**C=C(N)BC.N=CC(Cl)CS**
CBC(=N)C[C@H](N)[C@H](Cl)CS	33.0 ± 0.8	-15.2 ± 0.8
C[BH-]1[SH+]CC(Cl)C(N)CC1=N	34.6 ± 0.8	-26.5 ± 0.8


**CC=C=C(C)C(C)OC(C)C**
C=CC(C)=C=CC.CC(C)O	71.2 ± 0.5	15.6 ± 0.4
CC#C/C(C)=C\C.CC(C)O	71.9 ± 0.5	12.1 ± 0.4


**F/C(Br)=C/S.NC1=CCC1F**
N[C@]1([C@](F)(Br)C=S)CC[C@@H]1F	13.7 ± 0.8	-29.0 ± 0.8
N=C1[C@@H](F)C[C@H]1[C@@H](S)[C@@H](F)Br	35.9 ± 0.8	-32.1 ± 0.8


**C=C=N/N=C/NC**
C=C1N=NC1NC	37.9 ± 0.5	10.5 ± 0.5
C=C=NN/C=N/C	54.9 ± 0.5	6.9 ± 0.5


**CC(C)(N)C(C)(N)C(O)=S**
CC(C)(N)C(C)(N)C(=O)S	30.2 ± 0.7	-3.6 ± 0.7
C=C(C)C(C)(N)C(O)=S.N	72.9 ± 0.7	17.8 ± 0.7
CC(C)(N)C1(C)NC1=S.O	75.3 ± 0.7	34.8 ± 0.7


**CO/C=C/ON[SiH3]**
CO/C=C/O[SiH2]N	34.5 ± 2.2	-83.5 ± 0.5